Loss of methane, calculated reaction energy (gas phase, no zero-point energy; products apart; closed-shell steps only; from a machine-learned potential)

reaction energy in kcal/mol
- CC(=O)NCOC(=N)Cc1cccs1 → C.N=C(Cc1cccs1)OCN=C=O: +18.6 ± 1.0
- CC(=N)OCc1ccco1 → C.N#COCc1ccco1: +25.6 ± 0.7
- C#CCC(C)(O)CCF → C.C#CCC(=O)CCF: +11.3 ± 0.6
- CC(=N)OCc1ccc(C#N)cc1 → C.N#COCc1ccc(C#N)cc1: +26.5 ± 0.9
- CC(C)CC(=N)OCC(N)=O → C.C/C=C/C(=N)OCC(N)=O: +19.4 ± 0.8
- CN[C@@]1(C)CCO[C@@]1(C)N → C.C/N=C1\CCOC1(C)N: +12.3 ± 0.7
- C/C=C(/C)C(C)(O)CC → C.C/C=C(/C)C(=O)CC: +3.7 ± 0.4
- C[C@@]1(O)[C@H]2CCN21 → C.O=C1C2CCN12: +19.7 ± 0.5
- CC(=N)OCOc1ccccc1 → C.N#COCOc1ccccc1: +25.8 ± 0.8
- C[SiH2]C#CSC → C.C[SiH]=C=C=S: +20.5 ± 0.4